Computed reactions and their energies (electronic energies, gas phase; reactants and products apart; closed-shell steps only; from a machine-learned potential)

{
  "reactant": "BrCc1ccccc1.O=[O+][O-]",
  "reactions_kcal_mol": [
    {
      "product": "BrC[C@]12C=CC=C[C@H]1OOO2",
      "reaction_energy": -24.0,
      "error": 0.8,
      "type": "[3+2] cycloaddition"
    },
    {
      "product": "BrCC1=C[C@H]2OOO[C@H]2C=C1",
      "reaction_energy": -22.6,
      "error": 0.8,
      "type": "[3+2] cycloaddition"
    }
  ]
}
{
  "reactant": "FC(F)(F)OCBr.O=[O+][O-]",
  "reactions_kcal_mol": [
    {
      "product": "OOOC(Br)OC(F)(F)F",
      "reaction_energy": -45.7,
      "error": 0.7,
      "type": "addition"
    }
  ]
}
{
  "reactant": "C=CCBr.O=[O+][O-]",
  "reactions_kcal_mol": [
    {
      "product": "BrCC1COOO1",
      "reaction_energy": -56.9,
      "error": 1.8,
      "type": "[3+2] cycloaddition"
    }
  ]
}
{
  "reactant": "FC(F)CBr.O=[O+][O-]",
  "reactions_kcal_mol": [
    {
      "product": "OOOC(F)(F)CBr",
      "reaction_energy": -50.9,
      "error": 0.6,
      "type": "addition"
    },
    {
      "product": "OOOC(Br)C(F)F",
      "reaction_energy": -40.8,
      "error": 0.6,
      "type": "addition"
    }
  ]
}
{
  "reactant": "CC(=O)CCBr.O=[O+][O-]",
  "reactions_kcal_mol": [
    {
      "product": "CC1(CCBr)OOOO1",
      "reaction_energy": 8.5,
      "error": 0.6,
      "type": "[3+2] cycloaddition"
    },
    {
      "product": "CC(=O)CC(Br)OOO",
      "reaction_energy": -45.5,
      "error": 0.6,
      "type": "addition"
    }
  ]
}
{
  "reactant": "BrCC1CC1.O=[O+][O-]",
  "reactions_kcal_mol": [
    {
      "product": "OOOC(Br)C1CC1",
      "reaction_energy": -45.7,
      "error": 0.6,
      "type": "addition"
    },
    {
      "product": "OOOC1(CBr)CC1",
      "reaction_energy": -46.1,
      "error": 0.6,
      "type": "addition"
    },
    {
      "product": "OOO[C@H]1C[C@@H]1CBr",
      "reaction_energy": -43.8,
      "error": 0.6,
      "type": "addition"
    },
    {
      "product": "OOO[C@H]1C[C@H]1CBr",
      "reaction_energy": -44.3,
      "error": 0.6,
      "type": "addition"
    },
    {
      "product": "BrCC1CCOOO1",
      "reaction_energy": -64.8,
      "error": 0.6
    }
  ]
}
{
  "reactant": "CS(=O)CBr.O=[O+][O-]",
  "reactions_kcal_mol": [
    {
      "product": "CS1(=O)(CBr)OOO1",
      "reaction_energy": -8.2,
      "error": 0.6,
      "type": "[3+1] cycloaddition"
    },
    {
      "product": "CS(=O)C(Br)OOO",
      "reaction_energy": -45.4,
      "error": 0.6,
      "type": "addition"
    }
  ]
}
{
  "reactant": "CC#CCBr.O=COO",
  "reactions_kcal_mol": [
    {
      "product": "CC1=C(CBr)O1.O=CO",
      "reaction_energy": -17.4,
      "error": 0.7
    },
    {
      "product": "CC(=C=CBr)C(O)OO",
      "reaction_energy": -2.1,
      "error": 0.6,
      "type": "addition"
    },
    {
      "product": "CC1=C(CBr)OC1OO",
      "reaction_energy": -3.7,
      "error": 0.6,
      "type": "[2+2] cycloaddition"
    },
    {
      "product": "CC1=C(Br)COC1OO",
      "reaction_energy": -26.7,
      "error": 0.6
    }
  ]
}
{
  "reactant": "Fc1ccc(CBr)cc1.O=COO",
  "reactions_kcal_mol": [
    {
      "product": "FC1=C[C@H]2O[C@@]2(CBr)C=C1.O=CO",
      "reaction_energy": -21.2,
      "error": 0.9
    },
    {
      "product": "F[C@]12C=CC(CBr)=C[C@H]1O2.O=CO",
      "reaction_energy": -24.6,
      "error": 0.9
    },
    {
      "product": "O=COOC1(F)C=CC(CBr)=CC1",
      "reaction_energy": 10.5,
      "error": 0.9,
      "type": "addition"
    },
    {
      "product": "O=COO[C@H]1C=C(F)C=C[C@@H]1CBr",
      "reaction_energy": 17.2,
      "error": 0.9,
      "type": "addition"
    },
    {
      "product": "O=COO[C@@]1(F)C=C[C@H](CBr)C=C1",
      "reaction_energy": 14.4,
      "error": 0.9,
      "type": "addition"
    }
  ]
}
{
  "reactant": "CCBr.O=COO",
  "reactions_kcal_mol": [
    {
      "product": "Br.CCOOC=O",
      "reaction_energy": 4.6,
      "error": 0.5
    },
    {
      "product": "O=CCCBr.OO",
      "reaction_energy": 14.3,
      "error": 0.5
    },
    {
      "product": "OOC(O)CCBr",
      "reaction_energy": -3.3,
      "error": 0.5,
      "type": "addition"
    },
    {
      "product": "C[C@H](Br)[C@H](O)OO",
      "reaction_energy": -5.2,
      "error": 0.5,
      "type": "addition"
    }
  ]
}
{
  "reactant": "CBr.O=COO",
  "reactions_kcal_mol": [
    {
      "product": "COC(Br)OO",
      "reaction_energy": 9.5,
      "error": 0.4
    },
    {
      "product": "OOC(O)CBr",
      "reaction_energy": -2.3,
      "error": 0.4,
      "type": "addition"
    }
  ]
}
{
  "reactant": "FCCBr.O=COO",
  "reactions_kcal_mol": [
    {
      "product": "OOC(Br)OCCF",
      "reaction_energy": 8.5,
      "error": 0.6
    },
    {
      "product": "OO[C@H](O)[C@@H](Br)CF",
      "reaction_energy": -1.9,
      "error": 0.6,
      "type": "addition"
    },
    {
      "product": "OO[C@H](O)[C@@H](F)CBr",
      "reaction_energy": -2.8,
      "error": 0.6,
      "type": "addition"
    }
  ]
}